Isomers by computed energy, kcal/mol (gas phase, no zero-point energy; best shapes found)

CSSCc1ccncc1  0
C1=CC2(CC=N1)CSSC2  20 ± 1
C1=NC2C=C(C1)CSSC2  32 ± 1
CSSCc1c[c-][nH+]cc1  44 ± 1
CSSCC1=C=CN=CC1  77 ± 1
CSSCC1=CC=N[C]C1  85 ± 2

---

C[C@H]1CSS[C@@H]1C(F)(F)F  0
C[C@H]1CSS[C@H]1C(F)(F)F  3 ± 1
C/C=C/SSCC(F)(F)F  16 ± 1
C=CCSSCC(F)(F)F  17 ± 1